Lowest calculated barriers found (gas phase, no zero-point energy; products apart; ±0.02 eV)

From C=CC1=CN1OC

| product | barrier (eV) | reaction energy (eV) | kind |
|---|---|---|---|
| C=CC1=NC1.C=O | 0.69 | -1.75 | loss of formaldehyde |
| C=CC1C=N1.C=O | 0.82 | -1.53 | loss of formaldehyde |
| C=CC1=NC1OC | 0.93 | -2.40 | [1,3] shift of a group |
| COC/C=C1C=N/1 | 1.48 | -1.54 | [1,5] shift of a group |